Computed activation energies (gas phase, electronic energies; from a machine-learned potential, ±0.6 kcal/mol)

C=C(N)[C@H](O)[C@@H](C)F
* C[C@@H](F)[C@H]1O[C@]1(C)N, barrier 51 kcal/mol
* C=C(N)/C(O)=C/C.F, barrier 62 kcal/mol  (loss of hydrogen fluoride)
* C/C(N)=C/O.C=CF, barrier 63 kcal/mol
* C/C(N)=C\O.C=CF, barrier 64 kcal/mol
* C=CC(O)C(=C)N.F, barrier 66 kcal/mol  (loss of hydrogen fluoride)
* CC(=N)[C@H](O)[C@@H](C)F, barrier 67 kcal/mol  ([1,3] hydrogen shift)
* C=C(N)/C=C(/C)F.O, barrier 81 kcal/mol  (loss of water)
* C=CN.CC(F)C=O, barrier 105 kcal/mol
C/C=C(\N)CCN=N
* CC1NNCCC1=N, barrier 41 kcal/mol
* C=NNC(C)C(=C)N, barrier 43 kcal/mol  ([3,3] sigmatropic shift)
* CC1NNCC=C1N, barrier 55 kcal/mol
* C[C@H]1NN=CC[C@@H]1N, barrier 81 kcal/mol
NCN/N=C\Cl
* C1=NNCN1.Cl, barrier 37 kcal/mol  (loss of hydrogen chloride)
* Cl.[C-]#[N+]NCN, barrier 43 kcal/mol  (loss of hydrogen chloride)
* [NH3+]C[N-]/N=C\Cl, barrier 55 kcal/mol  ([1,3] hydrogen shift)
* C=N.N=NCCl, barrier 55 kcal/mol
* C=N.N/N=C\Cl, barrier 65 kcal/mol
* ClC1NCNN1, barrier 66 kcal/mol